[1,2] hydrogen shift, calculated barrier and reaction energy (gas phase, no zero-point energy; closed-shell steps only; from a machine-learned potential)

(barrier, reaction energy; kcal/mol)
FC1C=CO1 → FC1=[O+][CH-]C1: 69.8 ± 0.4, 42.5 ± 0.4
COC(=C=C=O)C1(F)CN1C → COC(=C=C=O)C1(F)[CH-][NH+]1C: 65.6 ± 0.8, 40.4 ± 0.8
S=C1CC=NP1 → [S-]C1=P[NH+]=CC1: 49.6 ± 0.4, 2.6 ± 0.4
CB1CNN1 → C[BH-]1C[NH+]=N1: 45.6 ± 0.4, 31.5 ± 0.3
CC1=N[C]CO1 → Cc1ncco1: 13.8 ± 0.4, -62.9 ± 0.4
ClC#CC1C=NOC1 → ClC#CC1[C]NOC1: 72.7 ± 0.6, 34.3 ± 0.6